Calculated relative energies of isomers, kcal/mol (gas phase, no zero-point energy; best shapes found; ±0.8 kcal/mol)

| isomer | energy |
|---|---|
| CON(C)C(=O)Cl | 0 |
| CON(Cl)C(C)=O | 23 |
| C=C(O)N(Cl)OC | 41 |

---

| isomer | energy |
|---|---|
| CC/C(=C(/C)C=O)C(F)CC | 0 |
| C/C=C(\C(C)=C/O)C(F)CC | 6 |
| CCC(F)C1(/C(C)=C\O)CC1 | 13 |
| CC[C@]1(/C(C)=C\O)[C@@H](C)[C@@H]1F | 18 |
| C=C(/C(C)=C\OC)C(F)CC | 22 |